Calculated reactions (gas phase, electronic energies; relative to separate molecules; closed-shell steps only)

reaction, barrier (kJ/mol)
CP(CN)CBr.C[SiH](F)Br>>C.CP(CN)[C@@H](Br)[Si@@H](F)Br,348 ± 3
PCCCSCCl>>Cl.PC1CCSC1,286 ± 3
PCCCSCCl>>C=CCP.SCCl,305 ± 2
PCCCSCCl>>CCl.PCCC=S,318 ± 9
PCCCSCCl>>C=P.CCSCCl,384 ± 9